Easiest reactions found, calculated (gas phase, no zero-point energy; products apart; closed-shell steps only; machine-learned potential)

product, barrier, reaction energy (kJ/mol)

COc1ccc(/C=C\N)cc1
COC1=CC/C(=C\C=N)C=C1	182 ± 3	+111 ± 3

* * *

CC(=O)O/C=C/N
C[C@]12O[C@H](N)[C@H]1O2	257 ± 2	+159 ± 2
CC(=O)OCC=N	266 ± 2	-12 ± 2
C=C=O.NCC=O	290 ± 2	+126 ± 2
C=C1OCC(N)O1	301 ± 2	+44 ± 2
C=C=O.N/C=C/O	318 ± 2	+164 ± 2
C=C(O)O/C=C/N	318 ± 2	+108 ± 2

* * *

CS(=O)(=O)/C=C\N
C=S(=O)(O)/C=C\N	265 ± 2	+203 ± 2
C.N=CC=S(=O)=O	317 ± 2	+168 ± 2

* * *

N/C=C/N
N/[C-]=C/[NH3+]	269 ± 1	+249 ± 1
N=CCN	276 ± 1	-10 ± 1

* * *

N/C=C\c1ccco1
N=C/C=C1\CC=CO1	155 ± 2	+66 ± 2
N=CC=C=C/C=C\O	221 ± 2	+154 ± 3
N=CCc1ccco1	298 ± 2	+21 ± 2

* * *

N#CC/C=C/N
C=CC=N.[C-]#[NH+]	267 ± 2	+175 ± 2
N#CCCC=N	276 ± 2	-10 ± 2
[NH+]#CC/C=C/[NH-]	293 ± 2	+282 ± 2
NC1C=CC=N1	310 ± 2	+18 ± 2
C#CN.C=C=N	375 ± 2	+282 ± 2
N#C/C=C\C=N.[H][H]	396 ± 2	+134 ± 2
N=C1CC=C1N	437 ± 2	+80 ± 2